[R]C=CC=O with methanethiol (addition): calculated barriers against R (gas phase, no zero-point energy; relative to separate molecules; closed-shell steps only; lowest routes found)

R = cyano: CS.N#C/C=C/C=O → CSC(C=O)CC#N

| R | barrier (eV) | reaction energy (eV) |
|---|---|---|
| cyanomethyl | 2.01 ± 0.03 | -0.98 ± 0.03 |
| cyano | 2.14 ± 0.02 | -0.93 ± 0.02 |
| trifluoromethoxy | 2.33 ± 0.04 | -0.88 ± 0.03 |
| acetyl | 1.94 ± 0.03 | -1.01 ± 0.03 |
| trimethylsilyl | 1.80 ± 0.03 | -0.97 ± 0.03 |
| 2-oxopropyl | 2.09 ± 0.03 | -0.93 ± 0.03 |
| propargyl | 1.85 ± 0.09 | -1.00 ± 0.03 |
| methoxy | 2.42 ± 0.02 | -0.56 ± 0.03 |